Computed barriers for different R in [R]C=C=O with boron trifluoride (electronic energies, gas phase; relative to separate molecules; lowest routes found; ±2 kJ/mol)

R = fluoro: FB(F)F.O=C=CF → F/C=C(/F)OB(F)F

barrier, reaction energy (kJ/mol)
- hydroxy  94  -48
- ethyl  103  -8
- isopropyl  104  -6
- fluoro  108  -42
- H  113  4